Partners for O=C(F)C[SiH3]: lowest calculated barriers found (gas phase, electronic energies; reactants and products apart; ±0.02 eV)

| partner | products | barrier (eV) | reaction energy (eV) |
|---|---|---|---|
| methylenetrimethylphosphorane | CP(C)(C)(F)CC(=O)C[SiH3] | -0.08 | -1.51 |
| pyridine | O=C(F)C[SiH2]C1C=CCN=C1 | 1.78 | 0.02 |
| hydrogen bromide | F.O=C(Br)C[SiH3] | 1.05 | 0.06 |
| formonitrile oxide | C=C=O.F/C=N\O[SiH3] | 1.83 | -0.40 |
| hydrogen cyanide | N=CO/C(F)=C\[SiH3] | 1.84 | 0.70 |
| dimethylborane | CB(C)OC(F)C[SiH3] | 0.32 | -1.85 |
| hydrogen fluoride | O=C(F)C[SiH2]F.[H][H] | 1.46 | -1.18 |
| vinyl alcohol | C=COC(O)(F)C[SiH3] | 1.78 | -0.16 |
| methylamine | CNC(=O)C[SiH3].F | 0.81 | -0.49 |
| furan | F[C@]1(C[SiH3])O[C@@H]2C=C[C@H]1O2 | 1.45 | 0.64 |
| silane | F[SiH3].O=CC[SiH3] | 1.68 | -1.29 |